Isomers, calculated energies in kJ/mol (gas phase, electronic energies; best shapes found; ±2 kJ/mol)

F/C(Cl)=C(\S)Cl < FC(S)=C(Cl)Cl < F/C(Cl)=[C-]/[SH+]Cl
0, 5, 189

---

CC(=O)SCCN < C[C@@H]1O[C@@H](N)CS1 < CC(O)SCC=N < CC1ONCCS1 < C1CSCCON1 < CC1SCC[NH+]1[O-] < C=CNOC(C)S
0, 17, 68, 184, 200, 235, 245

---

O=C1CC=C(Br)C1 < OC1=CC(Br)=CC1 < C=C/C(Br)=C\C=O < C=C(Br)/C=C\C=O < O=C1C[C@@H]2[C@H](Br)[C@H]12
0, 38, 85, 94, 121

---

C/C(O)=C/CNC=O < CC(=O)C(C=O)CN < CC(=O)[C@@H]1CN[C@@H]1O
0, 44, 90